Easiest reactions found, calculated (gas phase, no zero-point energy; relative to separate molecules; products apart, ions in contact; closed-shell steps only)

Reactions of CC(C)/C=N/CN
* C=N.CC(C)C=N, reaction energy 89 ± 2 kJ/mol   Ea = 280 ± 2 kJ/mol
* CC(C)=CNCN, reaction energy 15 ± 2 kJ/mol   Ea = 310 ± 2 kJ/mol
* CC(C)/C=N/C=N.[H][H], reaction energy 112 ± 2 kJ/mol   Ea = 445 ± 2 kJ/mol

Reactions of C/C(S)=C\C#N.CB1CO1
* CB(O)CS/C(C)=C/C#N, reaction energy -216 ± 3 kJ/mol   Ea = 151 ± 3 kJ/mol
* CB1OC[C@H](C#N)[C@@]1(C)S, reaction energy -224 ± 3 kJ/mol   Ea = 196 ± 9 kJ/mol
* CC(S)(C=C=N)CB1CO1, reaction energy 34 ± 3 kJ/mol   Ea = 332 ± 3 kJ/mol

Reactions of CN1CCCC1(C)Br
* C=C1CCC[NH+]1C.[Br-], reaction energy 127 ± 3 kJ/mol   Ea = 304 ± 2 kJ/mol
* C[NH+]1C[CH-]CC1(C)Br, reaction energy 342 ± 2 kJ/mol   Ea = 355 ± 2 kJ/mol
* C=C(Br)N(C)CCC, reaction energy 112 ± 2 kJ/mol   Ea = 490 ± 2 kJ/mol